Loss of hydrogen bromide, calculated (gas phase, electronic energies; products apart; closed-shell steps only; machine-learned potential, ±2 kJ/mol)

(reaction energy, barrier; kJ/mol)
C/C(P)=C(\Br)CBr → Br.C=C(P)C(=C)Br: 94, 221
COBCC(C)(Cl)Br → Br.COB/C=C(\C)Cl: 59, 186
C[C@H](N)C[C@@H](N)Br → Br.CC(N)/C=C/N: 101, 323
BrC12C=C1CCCC2 → Br.C1=C2C=C2CCC1: 152, 136
C=C/C(N)=C(\Cl)C(=O)Br → Br.C=CC(=N)C(Cl)=C=O: 151, 136
C=CC(C)(Br)C(C)C → Br.C=CC(=C)C(C)C: 80, 181
O=C(Cl)C#CCCCBr → Br.C=CCC#CC(=O)Cl: 94, 259
CC1=C=CSC(Br)C1 → Br.CC1=C=CSC=C1: 42, 158
C=C(Br)/C(C)=C/CN → Br.C#C/C(C)=C/CN: 129, 244
CCC(C)(Br)O[SiH2]C → Br.C=C(CC)O[SiH2]C: 88, 121
CC(C)(Br)OCCCl → Br.C=C(C)OCCCl: 89, 135
CO[C@H](Br)[C@@H]1CON1[C@@H](N)F → Br.CO/C=C1\CON1C(N)F: 108, 192